Calculated relative energies of isomers, kJ/mol (electronic energies, gas phase; best shapes found; machine-learned potential, ±2 kJ/mol)

| isomer | energy |
|---|---|
| Cc1c[nH+][c-]c(Cl)c1 | 0 |
| CC1=CC(Cl)=C=NC1 | 142 |
| CC1C=N[C]C(Cl)=C1 | 174 |
| CC1=CC(Cl)C#[N+][CH-]1 | 184 |